Calculated reactions, lowest barriers found (gas phase, no zero-point energy; reactants and products apart; closed-shell steps only)

From BC.S=C=NCOc1ccccc1

| product | barrier (kJ/mol) | reaction energy (kJ/mol) |
|---|---|---|
| CBC1C=CCC=C1OCN=C=S | 163 ± 4 | -8 ± 4 |
| C[BH-]1C2C=CCC=C2OCN1C#[S+] | 164 ± 4 | -23 ± 4 |

From CC(=O)CN=C=S.c1c[nH]cn1

| product | barrier (kJ/mol) | reaction energy (kJ/mol) |
|---|---|---|
| CC(=O)C/N=C1/S[C@@H]2C=N[C@H]1N2 | 127 ± 4 | +53 ± 4 |
| CC(=O)/C=N\C(=S)C1CN=CN1 | 174 ± 4 | +54 ± 4 |

From CNCSCC#CO

| product | barrier (kJ/mol) | reaction energy (kJ/mol) |
|---|---|---|
| C[NH+]1CSC[C-]=C1O | 87 ± 2 | +68 ± 2 |
| C=C=CO.CNC=S | 154 ± 2 | -23 ± 2 |
| C=C=C=O.CNCS | 186 ± 2 | +32 ± 3 |
| CNCSCC=C=O | 253 ± 2 | -130 ± 2 |

From C#C/C=C/F.CC1(C)N=C1O

| product | barrier (kJ/mol) | reaction energy (kJ/mol) |
|---|---|---|
| CC1(C)N2C=C=C[C@@H](F)[C@]21O | 151 ± 3 | -39 ± 3 |

From O[C@@H]1[C@H](O)[C@@H]1N=S

| product | barrier (kJ/mol) | reaction energy (kJ/mol) |
|---|---|---|
| O=CC(O)/C=[NH+]/[S-] | 48 ± 9 | -121 ± 9 |
| O=CC(O)/C=N/S | 88 ± 9 | -144 ± 9 |

From FCN=C=S

| product | barrier (kJ/mol) | reaction energy (kJ/mol) |
|---|---|---|
| C=NC(F)=S | 257 ± 2 | +59 ± 2 |
| FCC1=NS1 | 307 ± 9 | +169 ± 1 |
| N#CSCF | 309 ± 1 | +29 ± 2 |
| F/C=N/C=S | 312 ± 1 | +53 ± 1 |
| FC1N=C1S | 366 ± 2 | +136 ± 1 |

From C1=CCC=C1.N#CCCN=C=S

| product | barrier (kJ/mol) | reaction energy (kJ/mol) |
|---|---|---|
| N#CC/C=N\C(=S)C1CC=CC1 | 148 ± 4 | -23 ± 4 |
| N#CC/C=N/C(=S)C1CC=CC1 | 154 ± 4 | -26 ± 4 |
| N#CC/C=N/C(=S)C1C=CCC1 | 162 ± 4 | -30 ± 4 |
| S=C=NCC=C=NC1C=CCC1 | 164 ± 4 | +34 ± 4 |
| N#CC[C@@H](N=C=S)[C@@H]1C=CCC1 | 209 ± 9 | -93 ± 4 |
| N#CCCNC(=S)C1C=C=CC1 | 354 ± 4 | +194 ± 9 |

From N#CB1CO1.O=CC1NO1

| product | barrier (kJ/mol) | reaction energy (kJ/mol) |
|---|---|---|
| N#C[B-]1(/[O+]=C\C2NO2)CO1 | -18 ± 3 | -46 ± 3 |

From CC1=NC(P(C)N)NCC1

| product | barrier (kJ/mol) | reaction energy (kJ/mol) |
|---|---|---|
| C=C(C)/N=C\P(C)N.C=N | 259 ± 3 | +182 ± 3 |

From C=NC/C(CC=O)=C(\C)N=O

| product | barrier (kJ/mol) | reaction energy (kJ/mol) |
|---|---|---|
| C=NCC(=C)/C(C)=[N+](/[O-])C=O | 117 ± 3 | +1 ± 3 |
| C=NCC1CC(=O)ON=C1C | 187 ± 3 | -170 ± 3 |
| CC1(N=O)CNC/C1=C\C=O | 192 ± 3 | -54 ± 3 |
| C=NCC1=CCOC1(C)N=O | 308 ± 9 | +1 ± 3 |
| C=N/C=C(CC=O)/C(C)=N/O | 322 ± 3 | -78 ± 3 |

From C=C(C)/C(C)=C1/OC1(C)N

| product | barrier (kJ/mol) | reaction energy (kJ/mol) |
|---|---|---|
| C=C(C)/C(C)=C(/[O-])C(C)=[NH2+] | 52 ± 3 | -4 ± 3 |
| C=C(C)C(C)C(=O)C(C)=N | 99 ± 3 | -89 ± 3 |
| C=C(C)/C(C)=C(/O)C(=C)N | 101 ± 3 | -41 ± 3 |
| C=C(C)/C(C)=C(/O)C(C)=N | 225 ± 3 | -74 ± 3 |

From Br.OCCCN=C=S

| product | barrier (kJ/mol) | reaction energy (kJ/mol) |
|---|---|---|
| OCCCNC(=S)Br | 68 ± 2 | -54 ± 2 |